Computed reactions and barriers (gas phase, electronic energies; products apart; closed-shell steps only; machine-learned potential)

CC1CCC[NH:1][C:2]1(C)[CH3:3] → CC(CCC[NH2:1])[C:2](C)=[CH2:3] (rearrangement): broken N1-C2, C3-H4; formed N1-H4; ΔE 69 ± 3 kJ/mol; Ea = 304 ± 3 kJ/mol

CC1C[CH2:1]C[NH:2]C1(C)C → CC1C[CH-:1]C[NH2+:2]C1(C)C (hydrogen shift): broken C1-H3; formed N2-H3; ΔE 296 ± 3 kJ/mol; Ea = 312 ± 3 kJ/mol

C[C:3]1(C)NCCC[CH:2]1[CH3:1] → C[CH:3](C)NCCC[CH:2]=[CH2:1] (rearrangement): broken C1-H4, C2-C3; formed C3-H4; ΔE 98 ± 3 kJ/mol; Ea = 355 ± 9 kJ/mol

C[CH:1]1CCCN[C:2]1(C)[CH3:3] → C[C:1]1=[C:2](C)NCCC1.[CH4:3] (loss of methane): broken C1-H4, C2-C3; formed C3-H4; ΔE 62 ± 3 kJ/mol; Ea = 405 ± 3 kJ/mol

C[CH:1]1CCC[NH:2][C:3]1(C)C → C[CH2:1]CCC[N:2]=[C:3](C)C (rearrangement): broken C1-C3, N2-H4; formed C1-H4; ΔE 53 ± 3 kJ/mol; Ea = 447 ± 3 kJ/mol